[3,3] sigmatropic shift: 12 computed examples (gas phase, no zero-point energy; closed-shell steps only; ±3 kJ/mol)

(reaction energy; kJ/mol)
C=NCOC(=C)N | C=NCCC(N)=O | -136
CC1(SC#N)CC(N)=N1 | CC1=NC(N)(N=C=S)C1 | 15
C=C(C)SC(=C)C#CCl | C=C=C=C(Cl)CC(C)=S | -13
C=C(C)OC(N=O)C(=C)O | CC(=O)CC/C(O)=C\N=O | -116
C=C(C)OC(N)(Cl)C(=C)O | CC(=O)CC/C(O)=C(/N)Cl | -93
C=C(C)N(O)C/N=C\C | C=NC(C)C/C(C)=N/O | -67
CC#CP1CC(=C=O)N1 | C=C1NP=C=C(C)C1=O | -71
C=CCC(SC)C(=C)N | C=CCC/C(N)=C\SC | -5
C#CC(O)OC(=O)F | O=C(F)OC=C=CO | 13
C=CCC(C)(C=C)C=N | C=CCN/C=C(/C)C=C | 10
C=C(C)OC=C=NCF | C#CN(CF)CC(C)=O | -29
C#C[SiH2]C1(C)N=N1 | CC1=NN1C=C=[SiH2] | 173